Lowest calculated barriers found (gas phase, no zero-point energy; products apart; closed-shell steps only; ±0.6 kcal/mol)

COC1=NCNCC1

| product | barrier (kcal/mol) | reaction energy (kcal/mol) |
|---|---|---|
| CN1CNCCC1=O | 56 | -16 |
| C=N.C=NC(=C)OC | 64 | 49 |
| COC1=CC[NH2+]C[N-]1 | 64 | 46 |
| C=NC(CC=N)OC | 83 | 26 |

C/C(=N\C=O)C(C)O

| product | barrier (kcal/mol) | reaction energy (kcal/mol) |
|---|---|---|
| C=C(/N=C\O)C(C)O | 34 | 9 |
| C[C@@H]1O[C@]1(C)NC=O | 44 | 4 |
| C[C@@]1(/N=C\O)C[C@H]1O | 49 | 21 |
| C/C(O)=C(/C)NC=O | 69 | -5 |
| C=C/C(C)=N/C=O.O | 73 | 15 |